Calculated reaction energies (gas phase, no zero-point energy; products in contact; from a machine-learned potential, ±0.5 kcal/mol)

# C=C(C)C[N+]#N
- C=[C+]CC.N#N: reaction energy +5 kcal/mol  (loss of nitrogen)
- CC(C)=C[N+]#N: reaction energy -8 kcal/mol  ([1,3] hydrogen shift)

* * *

# CC(=O)CC[N+]#N
- CC1=[O+]CC1.N#N: reaction energy -16 kcal/mol  (loss of nitrogen)
- C=C.CC#[O+].N#N: reaction energy -1 kcal/mol

* * *

# N#[N+]CC(F)(F)F
- FC[C+](F)F.N#N: reaction energy +10 kcal/mol  (loss of nitrogen)
- F.N#[N+]C=C(F)F: reaction energy +15 kcal/mol  (loss of hydrogen fluoride)

* * *

# C=CC[N+]#N
- C=[C+]C.N#N: reaction energy +4 kcal/mol  (loss of nitrogen)

* * *

# N#[N+]CCc1ccccc1
- C1=CC2(C=C[CH+]1)CC2.N#N: reaction energy -18 kcal/mol  (loss of nitrogen)

* * *

# C[Si](C)(C)C[N+]#N
- CC[Si](C)(C)[N+]#N: reaction energy -30 kcal/mol
- C=[N+]=N[Si](C)(C)C: reaction energy +13 kcal/mol  ([1,3] shift of a group)